Easiest reactions found, calculated (gas phase, electronic energies; products apart; closed-shell steps only)

Start: C[C@@H]1[C@H]2[C@@H](c3ccncc3)[C@@H]12

| product | barrier (eV) | reaction energy (eV) | kind |
|---|---|---|---|
| CC1=CC1/C=C1/C=CN=CC1 | 2.95 ± 0.03 | 1.44 ± 0.03 |  |

Start: C#CC[C@H]1[C@H]2[C@@H]1[C@H]2[C@H]1CO1

| product | barrier (eV) | reaction energy (eV) | kind |
|---|---|---|---|
| C#CC[C@@H]1C=C([C@H]2CO2)C1 | 2.67 ± 0.02 | -0.84 ± 0.02 |  |

Start: COC[C@H]1[C@H]2[C@H](C(=O)O)[C@@H]12

| product | barrier (eV) | reaction energy (eV) | kind |
|---|---|---|---|
| COC/C=C/C=C/C(=O)O | 1.72 ± 0.02 | -1.29 ± 0.02 |  |
| CO[C@H]1C[C@H]2[C@H](C(=O)O)[C@H]21 | 3.55 ± 0.02 | -0.76 ± 0.02 |  |

Start: COc1ccc([C@H]2[C@@H]3[C@@H](N)[C@H]23)cc1

| product | barrier (eV) | reaction energy (eV) | kind |
|---|---|---|---|
| COc1ccc([C@H]2C[C@@H]2C=N)cc1 | 3.56 ± 0.04 | -1.14 ± 0.04 |  |

Start: CO[C@H]1[C@@H]2[C@H](CC(C)=O)[C@H]12

| product | barrier (eV) | reaction energy (eV) | kind |
|---|---|---|---|
| CO/C=C/C=C\CC(C)=O | 2.70 ± 0.09 | -1.35 ± 0.02 |  |
| CO/C=C1\CC1CC(C)=O | 2.75 ± 0.02 | -0.49 ± 0.02 |  |

Start: C=CC[C@H]1[C@H]2[C@@H](C(C)=O)[C@@H]12

| product | barrier (eV) | reaction energy (eV) | kind |
|---|---|---|---|
| C[C@]1(O)CC=C[C@@H]2[C@H]3[C@@H]2[C@H]31 | 2.84 ± 0.02 | 1.11 ± 0.02 |  |

Start: CS[C@@H]1[C@H]2[C@@H](C(C)C)[C@@H]12

| product | barrier (eV) | reaction energy (eV) | kind |
|---|---|---|---|
| CSC1C=C(C(C)C)C1 | 2.58 ± 0.03 | -0.88 ± 0.03 |  |

Start: CC(=O)[C@@H]1[C@@H]2[C@@H](B(O)O)[C@H]12

| product | barrier (eV) | reaction energy (eV) | kind |
|---|---|---|---|
| CC(=O)/C=C\C=C\B(O)O | 2.27 ± 0.09 | -1.29 ± 0.03 |  |
| C=C(O)[C@@H]1[C@@H]2[C@@H](B(O)O)[C@H]12 | 2.99 ± 0.03 | 0.55 ± 0.03 | [1,3] hydrogen shift |
| C/C(O)=C1/[C@H]2[C@H](B(O)O)[C@@H]12 | 3.06 ± 0.03 | 0.78 ± 0.03 | [1,3] hydrogen shift |

Start: C=CC[C@H]1[C@H]2[C@H](NC(C)=O)[C@@H]12

| product | barrier (eV) | reaction energy (eV) | kind |
|---|---|---|---|
| C=CC[C@H]1[C@H]2[C@H](/N=C(\C)O)[C@@H]12 | 1.86 ± 0.03 | 0.41 ± 0.03 | [1,3] hydrogen shift |

Start: CO[C@H]1[C@H]2[C@H](c3ccccc3)[C@@H]12

| product | barrier (eV) | reaction energy (eV) | kind |
|---|---|---|---|
| CO/C=C1/CC1c1ccccc1 | 2.86 ± 0.02 | -0.45 ± 0.02 |  |

Start: NC(=O)[C@H]1[C@@H]2[C@H](CCO)[C@H]12

| product | barrier (eV) | reaction energy (eV) | kind |
|---|---|---|---|
| N=C(O)[C@H]1[C@@H]2[C@H](CCO)[C@H]12 | 1.99 ± 0.03 | 0.52 ± 0.03 | [1,3] hydrogen shift |
| N=C=O.OCC[C@@H]1[C@@H]2C[C@H]12 | 3.93 ± 0.03 | 0.79 ± 0.03 | loss of isocyanic acid |

Start: O=[N+]([O-])[C@@H]1[C@H]2[C@H](C(F)F)[C@H]21

| product | barrier (eV) | reaction energy (eV) | kind |
|---|---|---|---|
| O=NO[C@@H]1[C@H]2[C@H](C(F)F)[C@@H]12 | 2.60 ± 0.03 | 0.10 ± 0.03 | [1,2] shift of a group |
| [O-][N+]1=C[C@H]2[C@@H](O1)[C@@H]2C(F)F | 2.74 ± 0.09 | -0.58 ± 0.03 | [1,3] shift of a group |
| [O-]/[N+](O)=C1/[C@H]2[C@@H]1[C@@H]2C(F)F | 2.99 ± 0.03 | 1.24 ± 0.03 | [1,3] hydrogen shift |